[3,3] sigmatropic shift: 10 computed examples (gas phase, no zero-point energy; closed-shell steps only)

(barrier, reaction energy; kcal/mol)
CC1(OC(=O)Br)C=C1F → CC1=CC1(F)OC(=O)Br: 17.4 ± 0.6, -12.2 ± 0.6
CC1(OC(=O)Br)C=C1F → CC1=C(F)C1OC(=O)Br: 18.7 ± 0.6, -2.4 ± 0.6
FC1C=C2CCC(=C1)O2 → C=C1OC(=C)[C@H]2[C@H](F)[C@@H]12: 21.6 ± 0.7, -35.6 ± 0.6
C=CP(C)CC(=C)N → C=C(N)CC/C=P\C: 29.7 ± 0.6, 5.0 ± 0.6
C#CC(C)(C)OC(C)=O → CC(=O)OC=C=C(C)C: 39.9 ± 0.4, -1.1 ± 0.4
O=CC(F)C/N=C/CO → C=NC(CO)O/C=C\F: 49.9 ± 0.6, 19.7 ± 0.6
C=COC(CNC)/C(Cl)=N\C → CNC/C=C(\Cl)N(C)CC=O: 50.0 ± 0.8, -3.8 ± 0.8
C=CCC(=C)C(=O)C(C)F → C=C=C(OCC=C)C(C)F: 66.0 ± 0.7, 34.2 ± 0.7
N#CN(O)CC=O → C=CON=C=NO: 69.9 ± 0.5, 57.0 ± 0.5
C=C1C(=O)C(=C=O)C1C → C/C=C1\COC#CC1=O: 74.8 ± 0.4, 57.2 ± 0.4